Calculated start, saddle point and product (electronic energies, gas phase; ±0.6 kcal/mol)

FC(F)(F)CO[SiH2]S → FC(F)(F)C[OH+][SiH2][S-] ([1,3] hydrogen shift)

Reactant (Å):
C -0.612 -0.785 -0.259
O -0.229 0.029 0.815
Si -0.321 1.664 0.814
C 0.350 -1.945 -0.361
F 1.598 -1.531 -0.587
F 0.364 -2.685 0.745
F -0.010 -2.734 -1.379
S 0.603 2.522 -0.891
H -0.582 -0.258 -1.214
H -1.611 -1.195 -0.101
H -1.717 2.123 0.712
H 0.313 2.068 2.071
H 1.834 2.097 -0.578

Transition state (Å), 39.6 kcal/mol above it:
C -0.334 -0.641 -0.416
O 0.312 0.353 0.373
Si -0.506 1.894 0.833
C 0.527 -1.884 -0.426
F 1.740 -1.630 -0.909
F 0.666 -2.395 0.794
F -0.048 -2.807 -1.201
S 0.797 2.912 -0.335
H -0.465 -0.291 -1.440
H -1.297 -0.889 0.021
H -1.903 1.657 0.417
H -0.443 1.945 2.300
H 0.933 1.143 -0.227

Product (Å), at 34.6 kcal/mol:
C -0.344 -0.641 -0.392
O 0.359 0.350 0.369
Si -0.476 2.060 0.761
C 0.483 -1.906 -0.430
F 1.695 -1.662 -0.932
F 0.639 -2.430 0.780
F -0.119 -2.805 -1.204
S 0.673 3.263 -0.290
H -0.525 -0.292 -1.406
H -1.280 -0.836 0.117
H -1.823 1.629 0.324
H -0.423 1.945 2.228
H 1.120 0.695 -0.138

Bond lengths, start to saddle to product (Å; atoms in order): S8–H13 1.34, 1.78, 2.61; O2–H13 3.24, 1.17, 0.98


C[NH+]1N[BH-]1C=O → CNBNC=O

Reactant (Å):
C -1.051 -1.041 0.517
N -0.068 -0.003 0.813
N 1.312 -0.354 0.404
B 0.696 0.904 -0.198
C 0.224 0.838 -1.719
O -0.914 0.586 -2.084
H -2.047 -0.617 0.615
H -0.904 -1.366 -0.504
H -0.917 -1.876 1.201
H -0.128 0.348 1.758
H 1.908 -0.154 1.199
H 0.992 1.980 0.235
H 0.979 1.060 -2.506

Transition state (Å), 44.8 kcal/mol above it:
C -1.060 -0.985 0.641
N -0.295 0.223 0.866
N 1.678 -0.354 -0.126
B 0.699 0.791 -0.083
C 0.148 0.820 -1.648
O -0.953 0.735 -2.111
H -2.122 -0.728 0.643
H -0.790 -1.406 -0.321
H -0.884 -1.727 1.420
H -0.484 0.667 1.755
H 2.001 -0.516 0.831
H 1.092 1.905 0.168
H 1.053 0.881 -2.307

Product (Å), at -79.1 kcal/mol:
C -0.889 -0.849 1.563
N -0.201 0.395 1.283
N 0.319 0.012 -1.115
B 0.357 0.816 0.076
C 0.878 0.389 -2.311
O 0.849 -0.280 -3.317
H -1.971 -0.718 1.600
H -0.663 -1.584 0.794
H -0.560 -1.266 2.513
H -0.160 1.029 2.059
H -0.129 -0.889 -1.166
H 0.889 1.877 0.013
H 1.362 1.372 -2.263

Bond lengths, start to saddle to product (Å; atoms in order): N2–N3 1.48, 2.28, 2.48; B4–C5 1.59, 1.66, 2.48; N3–C5 2.67, 2.46, 1.37